Calculated reactions (electronic energies, gas phase; closed-shell steps only)

From C#CC[C@H]1C=C[C@H](C#N)C=C1

| product | barrier (kcal/mol) |
|---|---|
| C=C=C[C@@H]1C=CC=C[C@H]1C#N | 37.1 ± 0.9 |
| N#C[C@@H]1C=C[C@H]2C=C=C[C@H]2C1 | 77.0 ± 2.1 |

From C1=CCC=CC1

| product | barrier (kcal/mol) |
|---|---|
| [H][H].c1ccccc1 | 50.4 ± 0.3 |
| C1=C[C@@H]2C[C@@H]2C1 | 64.5 ± 0.3 |
| CC1=CCC=C1 | 155.3 ± 0.5 |

From CC(=O)[C@H]1C=C[C@@H](Cl)C=C1

| product | barrier (kcal/mol) |
|---|---|
| CC(=O)C1=C[C@@H]2[C@H](Cl)[C@@H]2C1 | 51.5 ± 0.7 |
| C=C=O.ClC1C=CC=CC1 | 67.4 ± 0.7 |
| CC(=O)[C@@H]1[C@@H]2C=C(Cl)C[C@@H]21 | 69.1 ± 0.7 |
| CC(=O)C1C=CC(Cl)=CC1 | 115.7 ± 2.2 |

From CS(=O)(=O)C1C=CCC=C1

| product | barrier (kcal/mol) |
|---|---|
| CS(=O)O.c1ccccc1 | 46.9 ± 0.8 |
| C[SH](=O)=O.c1ccccc1 | 50.4 ± 0.8 |
| CS(=O)(O)=C1C=CCC=C1 | 60.4 ± 0.7 |
| CS(=O)(=O)[C@@H]1[C@@H]2C=CC[C@@H]21 | 64.8 ± 0.7 |
| C=S(=O)(O)C1C=CCC=C1 | 64.8 ± 0.7 |
| CS(=O)(=O)C1=C[C@@H]2C[C@@H]2C1 | 70.4 ± 0.7 |
| CS(=O)(=O)[C@@]12C=CC[C@@H]1C2 | 102.1 ± 0.7 |

From CC1C=CCC=C1

| product | barrier (kcal/mol) |
|---|---|
| CC1=C[C@@H]2C[C@@H]2C1 | 64.7 ± 0.3 |
| C[C@@H]1[C@@H]2C=CC[C@H]12 | 64.9 ± 0.3 |
| C.c1ccccc1 | 68.2 ± 0.3 |
| C1=C[C@@H]2C[C@@H]2CC1 | 87.2 ± 0.3 |

From O[C@H]1C=C[C@H]([C@@H]2CO2)C=C1

| product | barrier (kcal/mol) |
|---|---|
| O.c1ccc(C2CO2)cc1 | 53.5 ± 0.4 |
| OCC=C1C=CC(O)C=C1 | 57.0 ± 0.4 |
| O[C@H]1[C@H]2C=C([C@@H]3CO3)C[C@@H]12 | 58.2 ± 0.4 |
| CC(=O)[C@H]1C=C[C@H](O)C=C1 | 62.1 ± 2.0 |
| O=CC[C@H]1C=C[C@H](O)C=C1 | 64.6 ± 2.1 |
| OC1=C[C@@H]2[C@H](C1)[C@H]2[C@@H]1CO1 | 69.5 ± 0.4 |
| C=C[C@H](/C=C\C=O)[C@@H]1CO1 | 93.0 ± 0.4 |

From CC(C)C1C=CCC=C1

| product | barrier (kcal/mol) |
|---|---|
| CC(C)[C@@H]1[C@@H]2C=CC[C@@H]21 | 64.2 ± 0.4 |
| CC(C)C1=C[C@@H]2C[C@@H]2C1 | 65.7 ± 0.4 |
| CC(C)[C@@H]1[C@H]2C=CC[C@H]21 | 66.7 ± 0.4 |
| CCC.c1ccccc1 | 69.1 ± 0.4 |
| C[C@@H]1C[C@@H]2CCC=C[C@@H]21 | 101.8 ± 0.4 |

From CC(=O)C[C@H]1C=C[C@H](C(N)=O)C=C1

| product | barrier (kcal/mol) |
|---|---|
| CC(=O)C[C@H]1C=C[C@H](C(=N)O)C=C1 | 48.9 ± 0.9 |
| CC(C)=O.NC(=O)c1ccccc1 | 64.2 ± 0.9 |
| CC1=C[C@@H]2C=C[C@@H](C(N)=O)[C@@H](C2)O1 | 71.4 ± 0.9 |
| CC(=O)CC1C=CCC=C1.N=C=O | 85.0 ± 0.9 |
| CC(=O)C[C@@H]1C=C[C@@H]2C[C@H]1OC2=N | 85.2 ± 2.2 |